Loss of methane: 6 computed examples (gas phase, no zero-point energy; closed-shell steps only)

(barrier; kJ/mol)
CC1(C)C=NCC1[SiH3] | C.CC1=CN=CC1[SiH3] | 310 ± 2
C=CN(N)C(C)(O)N=C | C.C=CN(N)C(=O)N=C | 327 ± 3
CSC1CN(C)C(S)=N1 | C.CSC1=NC(S)=NC1 | 331 ± 3
C=C[C@H](C[C@H](C)N)N=C | C.C=CC(CC=N)N=C | 360 ± 9
CC(C)(S)OC=N | C.CC(=S)OC=N | 390 ± 9
CC[C@H](CN)[C@](C)(N)O | C.CCC(CN)C(=N)O | 427 ± 3